Calculated reactions, lowest barriers found (gas phase, electronic energies; products apart; closed-shell steps only; machine-learned potential)

Reactions of CCC/C(C)=C(\C#N)CO
- C=C(C#N)C(=C)CCC.O: Ea = 58.2 ± 0.7 kcal/mol, reaction energy 11.2 ± 0.7 kcal/mol
- C=O.CCCC(C)=C=C=N: Ea = 61.6 ± 0.7 kcal/mol, reaction energy 57.4 ± 0.7 kcal/mol
- C=C.C=C(C)C(C#N)CO: Ea = 61.7 ± 0.7 kcal/mol, reaction energy 29.0 ± 0.7 kcal/mol
- CC/C=C(/C)C(=C=N)CO: Ea = 68.9 ± 0.7 kcal/mol, reaction energy 27.1 ± 0.7 kcal/mol
- C=O.CCC/C(C)=C\C#N: Ea = 85.1 ± 2.1 kcal/mol, reaction energy 17.7 ± 0.7 kcal/mol


Reactions of CCCCOC(C)N(C)CO
- C=O.CCCCOC(C)NC: Ea = 43.6 ± 0.8 kcal/mol, reaction energy 19.0 ± 0.8 kcal/mol


Reactions of C/C=C1/C(C)=NC(C)CN1C
- C.C=CC1=NCC(C)N=C1C: Ea = 71.2 ± 2.1 kcal/mol, reaction energy 11.2 ± 0.8 kcal/mol
- C=NC(=C\C)/C(C)=N\C(C)C: Ea = 97.5 ± 2.2 kcal/mol, reaction energy 13.4 ± 0.8 kcal/mol


Reactions of C#CCOC1CCOC1
- C=C=C.O=C1CCOC1: Ea = 47.4 ± 0.4 kcal/mol, reaction energy -2.1 ± 0.4 kcal/mol
- C#CCO.C1=COCC1: Ea = 73.9 ± 0.4 kcal/mol, reaction energy 13.8 ± 0.4 kcal/mol
- C1=C2COC(CCO1)C2: Ea = 83.8 ± 2.0 kcal/mol, reaction energy -14.1 ± 0.4 kcal/mol
- C=C=CCOCCC=O: Ea = 89.9 ± 0.4 kcal/mol, reaction energy -4.2 ± 0.4 kcal/mol
- C#CCOC(=C)CCO: Ea = 94.3 ± 0.4 kcal/mol, reaction energy 4.3 ± 0.4 kcal/mol


Reactions of CNC1=NB(C)CCP1C
- C=CP(C)/C(=N\BC)NC: Ea = 45.5 ± 0.7 kcal/mol, reaction energy 25.7 ± 0.7 kcal/mol
- C/N=C1\N=[B-](C)CC[PH+]1C: Ea = 50.9 ± 0.7 kcal/mol, reaction energy 26.2 ± 0.7 kcal/mol
- CB1CCP(C)C(=N)N1C: Ea = 64.0 ± 0.7 kcal/mol, reaction energy -8.9 ± 0.7 kcal/mol
- CN=C=NB(C)CCPC: Ea = 78.3 ± 0.7 kcal/mol, reaction energy 17.6 ± 0.7 kcal/mol


Reactions of CC(=O)CC(=O)/C=C(/O)CO
- CC(=O)C/C(O)=C/C(O)=C/O: Ea = 29.4 ± 0.5 kcal/mol, reaction energy 4.6 ± 0.5 kcal/mol
- CC(=O)C/C(O)=C/C1(O)CO1: Ea = 31.0 ± 0.5 kcal/mol, reaction energy 19.8 ± 0.4 kcal/mol
- CC(=O)CC1(O)C=C(O)CO1: Ea = 45.2 ± 0.5 kcal/mol, reaction energy 0.2 ± 0.5 kcal/mol
- CC(=O)CC(O)/C=C(/O)C=O: Ea = 56.9 ± 0.4 kcal/mol, reaction energy 3.8 ± 0.5 kcal/mol
- C[C@H]1CC(=O)[C@H](/C(O)=C/O)O1: Ea = 69.5 ± 0.5 kcal/mol, reaction energy 7.9 ± 0.5 kcal/mol
- C=C1CC(=O)[C@H]([C@H](O)CO)O1: Ea = 72.7 ± 0.4 kcal/mol, reaction energy 11.8 ± 0.5 kcal/mol


Reactions of N/C=C(\CON)C(=O)CS
- N/C=C(\CON)C1(O)CS1: Ea = 27.6 ± 0.7 kcal/mol, reaction energy 14.9 ± 0.7 kcal/mol
- C=C(C=N)C(=O)CS.NO: Ea = 37.1 ± 0.7 kcal/mol, reaction energy 19.8 ± 0.7 kcal/mol
- C=S.NCC(=C=O)CON: Ea = 63.7 ± 0.7 kcal/mol, reaction energy 43.8 ± 0.7 kcal/mol
- NOC[C@H]1/C(=C/S)O[C@H]1N: Ea = 71.5 ± 0.7 kcal/mol, reaction energy 20.0 ± 0.7 kcal/mol
- N=C/C(CON)=C(\O)CS: Ea = 75.1 ± 0.7 kcal/mol, reaction energy 2.8 ± 0.7 kcal/mol


Reactions of CC(=O)/C(O)=C/C(=O)Cc1ccc(C)cc1
- CC(=O)C(=O)/C=C(\O)Cc1ccc(C)cc1: Ea = 4.3 ± 0.6 kcal/mol, reaction energy 0.7 ± 0.6 kcal/mol